Computed reactant, transition state and product (gas phase, no zero-point energy; machine-learned potential, ±3 kJ/mol)

CCC(Cl)(CC)C1=CCN1 → C=CC(=N)C(Cl)(CC)CC (ring opening)

Reactant (Å):
C 1.32 -1.70 -0.26
C 1.37 -0.47 0.63
C 0.08 0.34 0.57
Cl 0.30 1.77 1.69
C -1.17 -0.41 1.01
C -1.07 -1.08 2.37
C -0.12 0.92 -0.79
C -1.08 0.91 -1.74
C -0.20 1.79 -2.60
N 0.85 1.65 -1.53
H 0.57 -2.42 0.07
H 1.11 -1.43 -1.29
H 2.29 -2.21 -0.24
H 2.18 0.18 0.31
H 1.56 -0.74 1.66
H -1.37 -1.17 0.24
H -2.01 0.28 0.99
H -0.30 -1.85 2.39
H -2.02 -1.56 2.62
H -0.84 -0.35 3.14
H -2.01 0.40 -1.88
H 0.13 1.38 -3.56
H -0.54 2.81 -2.73
H 1.14 2.53 -1.11

Transition state (Å), 129 kJ/mol above it:
C 1.40 -1.76 -0.12
C 1.40 -0.47 0.70
C 0.13 0.35 0.50
Cl 0.29 1.83 1.55
C -1.15 -0.38 0.89
C -1.14 -0.99 2.29
C 0.03 0.86 -0.91
C -1.02 0.84 -1.81
C -0.62 1.89 -2.69
N 1.03 1.52 -1.56
H 0.62 -2.44 0.19
H 1.26 -1.54 -1.18
H 2.35 -2.27 -0.01
H 2.25 0.15 0.41
H 1.51 -0.70 1.76
H -1.32 -1.16 0.15
H -1.98 0.33 0.80
H -0.40 -1.78 2.37
H -2.11 -1.42 2.51
H -0.92 -0.24 3.04
H -1.81 0.13 -1.96
H -0.72 1.83 -3.77
H -0.52 2.89 -2.30
H 1.57 2.13 -0.92

Product (Å), at -54 kJ/mol:
C 1.13 -1.81 -0.22
C 1.35 -0.59 0.68
C 0.28 0.51 0.58
Cl 0.75 1.73 1.84
C -1.13 0.04 0.92
C -1.27 -0.68 2.26
C 0.33 1.20 -0.79
C -0.40 0.53 -1.90
C -0.67 1.15 -3.05
N 0.96 2.27 -1.05
H 0.16 -2.27 -0.03
H 1.19 -1.56 -1.27
H 1.89 -2.55 -0.01
H 2.31 -0.14 0.44
H 1.40 -0.91 1.72
H -1.47 -0.63 0.13
H -1.79 0.91 0.90
H -0.68 -1.59 2.29
H -2.32 -0.95 2.42
H -0.96 -0.04 3.09
H -0.72 -0.49 -1.76
H -1.20 0.64 -3.84
H -0.37 2.17 -3.20
H 1.38 2.65 -0.21

Bond lengths, start to saddle to product (Å; atoms in order): C9–N10 1.50, 2.04, 2.81